Easiest computed reactions found for BrCC1CCC1, by partner (gas phase, electronic energies; reactants and products apart; closed-shell steps only; machine-learned potential)

dimethylborane: CB(C)C1(CBr)CCC1.[H][H], barrier 29.9 ± 0.6 kcal/mol, ΔE +3.0 ± 0.6 kcal/mol
methylenetrimethylphosphorane: CP(C)(C)(C)C(Br)C1CCC1, barrier 31.0 ± 0.8 kcal/mol, ΔE +4.9 ± 0.8 kcal/mol
1,3-butadiene: C=CC(C)C1(CBr)CCC1, barrier 49.3 ± 2.2 kcal/mol, ΔE -22.2 ± 0.7 kcal/mol
hydrogen bromide: Br.CCC/C=C\Br, barrier 50.2 ± 0.5 kcal/mol, ΔE -2.6 ± 0.5 kcal/mol
methanethiol: Br.CSCC1CCC1, barrier 52.8 ± 0.6 kcal/mol, ΔE -1.6 ± 0.6 kcal/mol
hydrazoic acid: N=[N+](Br)[N-]CC1CCC1, barrier 58.4 ± 0.7 kcal/mol, ΔE +27.4 ± 0.7 kcal/mol
silane: CC1CCC1.[SiH3]Br, barrier 65.0 ± 0.6 kcal/mol, ΔE -32.3 ± 0.5 kcal/mol